Isomers, calculated energies in eV (gas phase, electronic energies; best shapes found; machine-learned potential)

CC(=S)C(C=O)C=O  0.00
C=C(S)C(C=O)C=O  0.20 ± 0.02
C=C1S[C@@H](O)[C@H]1C=O  0.34 ± 0.02

CC(C)(CS)N=N  0.00
CC1(C)CSN1N  0.52 ± 0.02
CC(C)(C[S-])N=[NH2+]  1.00 ± 0.02

CCC1(O)C=[NH+]C([S-])=C1C[SiH3]  0.00
CC[C@@]1(O)/C(=C/[SiH3])C(=S)[C@@H]1N  0.03 ± 0.03
CCC(O)(C=N)C(=C=S)C[SiH3]  0.09 ± 0.03
CCC1(C=N)OC(S)=C1C[SiH3]  0.48 ± 0.03

C=NCC(C)C(O)=S  0.00
CSC(=O)C1CN1C  0.48 ± 0.02
C=NC/C=C(\O)SC  0.63 ± 0.02
CS[C@@]1(O)CN2C[C@@H]21  1.52 ± 0.02

CC[C@@]1(N)OCC[C@@H]1C  0.00
CCC(=N)C(C)CCO  0.35 ± 0.03
C/C=C(\N)C(C)CCO  0.46 ± 0.03

C[Si](C)(C)C(CO)OP(=O)(O)O  0.00
C[Si](C)(C)C(O)COP(=O)(O)O  0.07 ± 0.04
C[Si](C)(C)C1COP(O)(O)(O)O1  0.40 ± 0.04
C[Si](C)(C)C1OP(O)(O)(O)C1O  1.75 ± 0.04

O=C1CNC(Cl)C=C1F  0.00
OC1=CNC(Cl)C=C1F  0.14 ± 0.03
OC1=C(F)C=C(Cl)NC1  0.37 ± 0.03
O[C@@]12CN1[C@H](Cl)C=C2F  1.28 ± 0.03
FC1=C2CN[C@@H](Cl)[C@@H]1O2  3.22 ± 0.03

CS/N=C(\S)C(C)=C(C)C  0.00
CS/N=C/C1(C)SC1(C)C  0.03 ± 0.03
CSN=C=C(C)C(C)(C)S  0.59 ± 0.03
CS[N+]#CC(C)C(C)(C)[S-]  2.34 ± 0.03

CC(=O)C(CO)OP(=O)(O)O  0.00
CC1(O)OP(=O)(O)OC1CO  0.02 ± 0.03
CC(=O)C1COP(O)(O)(O)O1  0.39 ± 0.03
C/C(O)=C(\CO)OP(=O)(O)O  0.56 ± 0.03
C=C(O)C(CO)OP(=O)(O)O  0.63 ± 0.03
C[C@@]1(O)OC[C@@H]1OP(=O)(O)O  0.64 ± 0.03
CC(=O)C(CO)OP(=O)([O-])[OH2+]  1.17 ± 0.03

CO/C(C#N)=C\N  0.00
N=C1CO/C1=C\N  0.76 ± 0.02
N=CC1=C(N)CO1  1.08 ± 0.02
N=C1COC1[C]N  2.13 ± 0.02
[NH-]C1=COC1C=[NH2+]  2.90 ± 0.09